Easiest reactions found, calculated (gas phase, electronic energies; relative to separate molecules; machine-learned potential, ±0.8 kcal/mol)

reaction, barrier, reaction energy (kcal/mol)
C#CC(C)Cl.CC=C1OCO1 >> C=CC1(C(=C)C(C)Cl)OCO1  36.3  -35.3
C#CC(C)Cl.CC=C1OCO1 >> CC(Cl)=C=CC(C)C1OCO1  36.5  -25.6
C#CC(C)Cl.CC=C1OCO1 >> C=CC1(/C=C/C(C)Cl)OCO1  36.9  -36.7